Computed activation energies (gas phase, electronic energies; closed-shell steps only; from a machine-learned potential)

reactant: C=C1CNC(C(=N)CP)N1C
product: CN1[C@@H]2NC[C@@]1(C)N=C2CP
barrier: 60.4 ± 0.8 kcal/mol

reactant: C=C1CNC(C(=N)CP)N1C
product: C=C1CNC(/N=C/CP)N1C
barrier: 101.5 ± 2.4 kcal/mol


reactant: C#CC(=C)C(=O)NS
product: C#CC(=C)/C(O)=N\S
barrier: 46.0 ± 0.6 kcal/mol

reactant: C#CC(=C)C(=O)NS
product: CC1=C=CSNC1=O
barrier: 56.1 ± 0.7 kcal/mol

reactant: C#CC(=C)C(=O)NS
product: C#CC=C.O=C=NS
barrier: 77.1 ± 0.6 kcal/mol

reactant: C#CC(=C)C(=O)NS
product: CC1=C=CN(S)C1=O
barrier: 99.6 ± 0.6 kcal/mol


reactant: C=C(CC)OC#CC([SiH3])NC
product: CCC1=[O+][C-]=C(C([SiH3])NC)C1
barrier: 41.4 ± 0.8 kcal/mol

reactant: C=C(CC)OC#CC([SiH3])NC
product: C#CCC.CNC([SiH3])C=C=O
barrier: 44.0 ± 0.8 kcal/mol

reactant: C=C(CC)OC#CC([SiH3])NC
product: C=C=CC.CNC([SiH3])C=C=O
barrier: 46.6 ± 0.8 kcal/mol

reactant: C=C(CC)OC#CC([SiH3])NC
product: C=C(CC)O/C=C1\[SiH2]C1NC
barrier: 55.0 ± 0.8 kcal/mol


reactant: C=CC(O)(C=C)C(=C)C
product: C=C[C@@]1(O)[C@@H]2CC[C@@]21C
barrier: 55.9 ± 0.4 kcal/mol

reactant: C=CC(O)(C=C)C(=C)C
product: C=C(C)[C@@]1(O)[C@@H]2CC[C@@H]21
barrier: 58.1 ± 0.4 kcal/mol

reactant: C=CC(O)(C=C)C(=C)C
product: C#CC.C=C/C(O)=C\C
barrier: 65.9 ± 0.4 kcal/mol

reactant: C=CC(O)(C=C)C(=C)C
product: C#C.C=CC(O)=C(C)C
barrier: 66.5 ± 0.4 kcal/mol

reactant: C=CC(O)(C=C)C(=C)C
product: C#C.C=C(C)/C(O)=C/C
barrier: 68.1 ± 0.4 kcal/mol

reactant: C=CC(O)(C=C)C(=C)C
product: C=CC1(O)CCCC1=C
barrier: 70.0 ± 2.0 kcal/mol

reactant: C=CC(O)(C=C)C(=C)C
product: C=C.C=CC(=O)C(=C)C
barrier: 85.7 ± 0.4 kcal/mol


reactant: CC(=O)C[C@@H]1N[C@@H]1P(C)C
product: CC(=O)C[CH-]/[NH+]=C\P(C)C
barrier: 45.0 ± 0.8 kcal/mol

reactant: CC(=O)C[C@@H]1N[C@@H]1P(C)C
product: CC(C)=O.CP(C)C1C=N1
barrier: 103.6 ± 0.7 kcal/mol


reactant: CC(=O)N(CN)C(C)C
product: C/C(O)=N\C(C)C.C=N
barrier: 40.6 ± 0.6 kcal/mol

reactant: CC(=O)N(CN)C(C)C
product: C/C(O)=N/C(C)C.C=N
barrier: 54.9 ± 0.6 kcal/mol

reactant: CC(=O)N(CN)C(C)C
product: C/C(O)=N\CN.C=CC
barrier: 65.2 ± 0.6 kcal/mol

reactant: CC(=O)N(CN)C(C)C
product: C/C(O)=N/CN.C=CC
barrier: 66.8 ± 0.6 kcal/mol

reactant: CC(=O)N(CN)C(C)C
product: C=C(O)N(CN)C(C)C
barrier: 67.0 ± 0.6 kcal/mol

reactant: CC(=O)N(CN)C(C)C
product: C=N.CC(=O)NC(C)C
barrier: 73.0 ± 0.6 kcal/mol

reactant: CC(=O)N(CN)C(C)C
product: CC(C)N1CNC1(C)O
barrier: 75.1 ± 0.6 kcal/mol


reactant: C=C1C(=C(C)C)OSOC1N
product: C=C(C)C1=C(C)C(N)OSO1
barrier: 40.9 ± 0.8 kcal/mol

reactant: C=C1C(=C(C)C)OSOC1N
product: C=CC(OSOC=N)=C(C)C
barrier: 93.0 ± 0.8 kcal/mol


reactant: CCOCC(C)/C(C)=N/C
product: CCOC/C(C)=C(/C)NC
barrier: 64.7 ± 0.7 kcal/mol

reactant: CCOCC(C)/C(C)=N/C
product: C/N=C(\C)C(C)CO.C=C
barrier: 72.2 ± 0.7 kcal/mol

reactant: CCOCC(C)/C(C)=N/C
product: C.CCOCC(C)=C=NC
barrier: 111.1 ± 0.7 kcal/mol